Isomers by computed energy, kcal/mol (gas phase, electronic energies; best shapes found)

isomer,energy
BN1CN=C(C=C=C)/C1=C\C,0.0
BN/C(=C/C)C(=C=C=C)N=C,26.1 ± 0.8
BNC1(C=C)C(C=C)=C1N=C,36.0 ± 0.8
B/[NH+]=C1/C(=C=C=C)[N-]CC1C,37.8 ± 2.2

---

isomer,energy
C=C1N[C@H](C)CCC[C@@H]1Br,0.0
C=C/N=C(\C)C(Br)CCC,9.0 ± 0.7
C=C(/N=C\C)C(Br)CCC,9.7 ± 0.7
CCC[C@H](Br)C1=N[C@@H](C)C1,12.6 ± 0.7

---

isomer,energy
CC(O)N(C)C(=O)S,0.0
CC(O)N(C)C(O)=S,0.0
CS/C(O)=N/C(C)O,9.8 ± 0.6
C[C@H]1O[C@@](O)(S)N1C,29.4 ± 0.6

---

isomer,energy
C=NC(=C)C(C)=O,0.0
CC(=O)C1=NCC1,2.3 ± 0.5
C=NC(=C)C(=C)O,10.1 ± 0.5
C=[NH+]C(=C)C(=C)[O-],52.5 ± 2.1

---

isomer,energy
C=C(CO)CSSC,0.0
CSS[C@H]1C[C@@H]1CO,6.1 ± 0.6
CSSCCC1CO1,11.6 ± 0.6
C=CC(CO)S(C)=S,12.9 ± 0.6

---

isomer,energy
C=N/C(=C\[SiH2]OC)CC,0.0
CCC1=NC[SiH2]C1OC,19.9 ± 0.6
C/C=C1/NC[SiH2]C1OC,27.9 ± 0.6
C=N/C(CC)=C(\[SiH3])OC,41.8 ± 0.6
CC/C(=N/C)C(=[SiH2])OC,58.6 ± 0.6